Computed activation energies (electronic energies, gas phase; relative to separate molecules; machine-learned potential)

Reactions of C=N/C=C/C(=O)OC

| product | barrier (kcal/mol) |
|---|---|
| COC(=O)C1C=NC1 | 39.2 ± 0.6 |
| C=NC(C=C=O)OC | 58.6 ± 0.6 |
| C=NC=C=C(O)OC | 77.2 ± 0.6 |
| CO/C(O)=C/C1C=N1 | 85.9 ± 0.6 |


Reactions of CCOC(O)(C=O)C(C)=O

| product | barrier (kcal/mol) |
|---|---|
| CC(=O)C(=O)C=O.CCO | 52.5 ± 0.4 |
| CC(=O)/C(O)=C/O.CC=O | 57.6 ± 0.4 |
| C=C=O.CCO/C(O)=C\O | 61.1 ± 0.4 |
| C=C1O[C@@H](O)[C@@]1(O)OCC | 61.2 ± 0.4 |
| CCOC(=O)C(C)=O.[C-]#[O+].[H][H] | 62.7 ± 0.6 |
| C=C.CC(=O)C(O)(O)C=O | 68.5 ± 0.4 |
| C=C(O)C(O)(C=O)OCC | 77.3 ± 0.4 |


Reactions of C=NC(C)=O.CN1CC(Cl)O1

| product | barrier (kcal/mol) |
|---|---|
| C/C(O)=N/CC1(Cl)CN(C)O1 | 41.7 ± 0.8 |
| C/N=C(/C)OCN1CC(Cl)O1 | 42.0 ± 0.8 |
| C/C(O)=N/C[C@@H]1[C@@H](Cl)ON1C | 43.1 ± 0.8 |
| C/C(O)=N/CCN1CC(Cl)O1 | 43.3 ± 0.8 |


Reactions of C=NC(=C)C(F)(Cl)Cl

| product | barrier (kcal/mol) |
|---|---|
| FC(Cl)(Cl)C1=NCC1 | 39.2 ± 0.6 |
| C=N/C(CCl)=C(/F)Cl | 50.7 ± 2.1 |
| FC1(Cl)C/C1=N/CCl | 53.9 ± 0.6 |
| C=N/C(CCl)=C(\F)Cl | 54.3 ± 0.6 |
| C=N[C@@]1(Cl)C[C@@]1(F)Cl | 59.6 ± 2.1 |
| C=NC(CF)=C(Cl)Cl | 70.3 ± 0.6 |
| FC/N=C1/CC1(Cl)Cl | 71.1 ± 0.6 |


Reactions of CCOCBO

| product | barrier (kcal/mol) |
|---|---|
| OB1CCOC1.[H][H] | 54.7 ± 0.4 |
| CCOB(C)O | 55.6 ± 0.5 |
| CB=O.CCO | 66.2 ± 0.4 |
| CC1OCB1O.[H][H] | 67.3 ± 0.5 |
| B1CO1.CCO | 70.6 ± 0.4 |
| C=C.OBCO | 74.3 ± 0.4 |
| CCOBCO | 78.5 ± 0.4 |


Reactions of C=CC(N=C)OC=O

| product | barrier (kcal/mol) |
|---|---|
| C=C/C=N/COC=O | 32.5 ± 0.6 |
| C=N/C=C/COC=O | 36.4 ± 0.6 |
| C#N.C/C=C/OC=O | 45.0 ± 0.6 |
| C=C/C=N/C.O=C=O | 46.0 ± 0.6 |
| C#N.C/C=C\OC=O | 46.7 ± 0.6 |
| C=C=CN=C.O=CO | 51.5 ± 0.6 |
| C=N[C@@H]1C[C@H]1OC=O | 56.8 ± 0.6 |
| O=COC1=NCCC1 | 69.5 ± 0.6 |